Lowest calculated barriers found (electronic energies, gas phase; reactants and products apart; ±0.7 kcal/mol)

Reactant: CC(C)CC(C)OC(=O)CN
Product: C/C=C/C(C)C.NCC(=O)O
Barrier: 52.5 kcal/mol
Reaction energy: 16.5 kcal/mol

Reactant: CC(C)CC(C)OC(=O)CN
Product: C/C=C\C(C)C.NCC(=O)O
Barrier: 54.1 kcal/mol
Reaction energy: 17.7 kcal/mol

Reactant: CC(C)CC(C)OC(=O)CN
Product: CC(C)CC(C)O/C(O)=C\N
Barrier: 77.0 kcal/mol
Reaction energy: 26.9 kcal/mol

Reactant: CC(C)CC(C)OC(=O)CN
Product: CC(=O)CC(C)C.NC[C]O
Barrier: 106.0 kcal/mol
Reaction energy: 73.0 kcal/mol

Reactant: O=C/C=C(/Cl)C1=CC1
Product: C=Cc1occc1Cl
Barrier: 29.8 kcal/mol
Reaction energy: -50.3 kcal/mol

Reactant: O=C/C=C(/Cl)C1=CC1
Product: ClC1=C=CCOC=C1
Barrier: 31.2 kcal/mol
Reaction energy: -5.8 kcal/mol

Reactant: O=C/C=C(/Cl)C1=CC1
Product: O=C=CC(Cl)=C1CC1
Barrier: 32.5 kcal/mol
Reaction energy: -15.8 kcal/mol

Reactant: O=C/C=C(/Cl)C1=CC1
Product: O=C1CC(Cl)=C2CC12
Barrier: 49.2 kcal/mol
Reaction energy: -8.2 kcal/mol

Reactant: O=C/C=C(/Cl)C1=CC1
Product: O=CCC(Cl)=C1C=C1
Barrier: 63.4 kcal/mol
Reaction energy: 6.9 kcal/mol

Reactant: C=N/N=C(\F)C(C)(N)CO
Product: C=NN/C(F)=C(/C)N.C=O
Barrier: 41.9 kcal/mol
Reaction energy: 29.8 kcal/mol

Reactant: C=N/N=C(\F)C(C)(N)CO
Product: C[C@@](N)(CO)[C@]1(F)CN=N1
Barrier: 55.5 kcal/mol
Reaction energy: 12.1 kcal/mol

Reactant: C=N/N=C(\F)C(C)(N)CO
Product: C=NN[C@@]1(F)N[C@]1(C)CO
Barrier: 66.8 kcal/mol
Reaction energy: 17.5 kcal/mol

Reactant: C=N/N=C(\F)C(C)(N)CO
Product: C=N/N=C(\F)C(C)N.C=O
Barrier: 87.8 kcal/mol
Reaction energy: 22.8 kcal/mol

Reactant: C=N/N=C(\F)C(C)(N)CO
Product: C=N/N=C(\F)C(C)=N.CO
Barrier: 107.0 kcal/mol
Reaction energy: 22.3 kcal/mol

Reactant: C/C=N\OC.[OH+]=C1[BH-]2OC21
Product: CON[C@@H](C)[C@@H]1OBC1=O
Barrier: 16.5 kcal/mol
Reaction energy: -36.3 kcal/mol

Reactant: CC(=O)OCC(C)OC(=O)C[SiH3]
Product: C=CCOC(C)=O.O=C(O)C[SiH3]
Barrier: 53.8 kcal/mol
Reaction energy: 19.2 kcal/mol

Reactant: CC(=O)OCC(C)OC(=O)C[SiH3]
Product: C=C(C)OC(=O)C[SiH3].CC(=O)O
Barrier: 60.2 kcal/mol
Reaction energy: 15.6 kcal/mol

Reactant: CC(=O)OCC(C)OC(=O)C[SiH3]
Product: C=C=O.CC(CO)OC(=O)C[SiH3]
Barrier: 77.2 kcal/mol
Reaction energy: 40.4 kcal/mol

Reactant: CC(=O)OCC(C)OC(=O)C[SiH3]
Product: CC(=O)OCC(=O)C[SiH3].CC=O
Barrier: 94.9 kcal/mol
Reaction energy: 27.4 kcal/mol

Reactant: C/C=C(/Cl)NOCC
Product: CC=O.CCC(=N)Cl
Barrier: 23.6 kcal/mol
Reaction energy: -39.0 kcal/mol

Reactant: C/C=C(/Cl)NOCC
Product: CC=C=NOCC.Cl
Barrier: 43.5 kcal/mol
Reaction energy: 19.2 kcal/mol

Reactant: C/C=C(/Cl)NOCC
Product: CCO/N=C(\Cl)CC
Barrier: 56.2 kcal/mol
Reaction energy: -16.5 kcal/mol